Loss of methanol, calculated (gas phase, electronic energies; products apart; closed-shell steps only; ±3 kJ/mol)

reaction energy in kJ/mol
COC(S)C(C)=C=O | CC(=C=O)C=S.CO | 28
COC(S)(COCN)C(N)=O | CO.NCOCC(=S)C(N)=O | 66
COC(=O)N(C)NSN | CN1NSNC1=O.CO | 98
COC(CC(C)C)NO | CC(C)/C=C/NO.CO | 84
CCCC(Cl)(CS)OC | CCC/C(Cl)=C/S.CO | 76
CCCC(Cl)(CS)OC | CCC/C(Cl)=C\S.CO | 88